Calculated relative energies of isomers, kcal/mol (gas phase, electronic energies; best shapes found)

isomer,energy
CCO[SiH]1CNC1,0.0
CCO[Si-]1C[NH2+]C1,34.0 ± 0.6
C=NC[SiH-][OH+]CC,49.2 ± 0.5

isomer,energy
CS[C@@H]1S[C@@H](C)N=C1C,0.0
CS/C=C(\C)NC(C)=S,9.3 ± 0.7
C=C1N[C@H](C)S[C@H]1SC,11.1 ± 0.6
C=C(/N=C/C)C(S)SC,24.6 ± 0.7
C=C=NC(C)S[CH-][SH+]C,83.1 ± 0.7

isomer,energy
CC1(C)ONC(=O)C1O,0.0
CC(C)(C=O)C(=O)NO,0.3 ± 0.6
C[C@H]1CONC(=O)[C@H]1O,3.2 ± 0.6
C=C(C)C(O)C(=O)NO,9.7 ± 0.6
CC1(C)C(O)C(=O)N1O,14.0 ± 0.6
CC1(C)OC1C(=O)NO,16.9 ± 0.6

isomer,energy
NCNCC(=O)F,0.0
OC1(F)CNCN1,1.9 ± 0.5
C=NC(O)(F)CN,11.1 ± 0.5

isomer,energy
NC1C(=O)C=CC([O-])=C1C(F)(F)F,0.0
[O-]C1=C[C@H]2[NH2+][C@@H]1C(C(F)(F)F)=C2[O-],40.5 ± 0.9
[O-]C1=CC=C([O-])[C@]2(C(F)(F)F)[NH2+][C@H]12,64.6 ± 1.0

isomer,energy
NNC/C=N/S,0.0
NNCCN=S,16.2 ± 2.0
N/[NH+]=C/CN[S-],34.8 ± 2.0

isomer,energy
N=CSCC(=N)CO,0.0
O/C=C1/CSCNN1,20.3 ± 0.6
C=C(C=O)NNCS,23.4 ± 0.6
[O-]/C=C1/CSCN[NH2+]1,37.4 ± 0.6

isomer,energy
CC[C@H]1CP[Si@H](C)[C@H]1C,0.0
CC[C@H]1CPC[SiH2][C@H]1C,9.7 ± 0.6
C=PC[C@H](CC)[C@H](C)[SiH3],41.2 ± 0.6
CCC(CC)CPC=[SiH2],52.8 ± 0.6

isomer,energy
CCC(Cl)CBr,0.0
CC(CCl)CBr,0.4 ± 0.4
CCCC(Cl)Br,4.2 ± 0.4

isomer,energy
CC1=N[C@H]1[C@H]1CBSC1,0.0
CC1C2C3C=[S+][BH-](C3)N12,9.1 ± 0.7
CC12NC1C1C=[BH-][S+]2C1,27.3 ± 0.6